Isomers by computed energy, kcal/mol (gas phase, electronic energies; best shapes found; ±0.5 kcal/mol)

isomer,energy
C=C1CC(=O)CC=C(C2CC2)O1,0.0
C=C1CC(=O)C1CC(=O)C1CC1,1.8
C#CCC(=O)CCC(=O)CC=C,8.5
C#CCC(=O)CCC(=O)C1CC1,10.1
C#C/C=C(\O)CCC(=O)C1CC1,14.4
C#C/C=C(/O)CCC(=O)C1CC1,15.6
O=C1C=C=CC(O)(C2CC2)CC1,19.6
O=C(CCC1C=C=CO1)C1CC1,52.4

isomer,energy
CC[C@@]1(C)S[C@H](C)N1C,0.0
C=C(CC)SC(C)NC,0.9
C=C(CC)[NH+](C)C(C)[S-],23.7

isomer,energy
O=C1CCC(S)O[SiH2]1,0.0
O=C1CCC(O)([SiH3])S1,15.6
O=C([SiH3])CCC(=O)S,27.1
O=C([SiH3])CCC(O)=S,30.1
O=C(S)C/C=C(/O)[SiH3],34.3
OC1(S)CC=C([SiH3])O1,35.0
OC1([SiH3])CC=C(S)O1,40.7
O=C(S)CCC(O)=[SiH2],53.2
OC1(S)CCC(=[SiH2])O1,57.4

isomer,energy
C=C1C[C@@H](C(=O)O)[C@@H](C)[C@@H]1Br,0.0
C=C[C@@H]1C[C@@](C)(CBr)OC1=O,8.7
C=C(C)C(Br)C/C=C/C(=O)O,15.6
C=CC(C/C(C)=C\Br)C(=O)O,19.7
C=C[C@@H]1CC(=C)[C@@H](Br)C1(O)O,28.2

isomer,energy
O=C1CCC(Br)O1,0.0
O=CCCC(=O)Br,11.7
O=C(Br)C/C=C\O,19.8
O=C(Br)C/C=C/O,20.7
O=CCC(=O)CBr,20.9
OC1(Br)CC=CO1,22.9
OC1CC=C(Br)O1,26.9

isomer,energy
O=C1CCC(O)S1,0.0
O=C1CCC(S)O1,0.1
OC1CCC(=S)O1,9.0
O=CCCC(=O)S,10.6
O=CCCC(O)=S,14.3
OC1CC=C(S)O1,23.0
OC1(S)CC=CO1,23.8
O=CC/C=C(\O)S,27.3